Lowest calculated barriers found (gas phase, no zero-point energy; reactants and products apart; closed-shell steps only)

product, reaction energy, barrier (kJ/mol)

C[C@@H]1NP2C=C[C@@](C)(O1)O2
CC(=O)NP1CC=C(C)O1	-63 ± 3	193 ± 3
C=C1C=CP(NC(C)O)O1	19 ± 3	244 ± 3
CC(=N)OC1(C)CC=PO1	51 ± 3	261 ± 3
C[C@@H]1N=PC=C[C@](C)(O)O1	156 ± 3	262 ± 3

C=C1C[C@@H]2C[C@]2(F)O1
C=C1CC(F)C(=C)O1	-45 ± 2	256 ± 9
CC(=O)CC1C=C1F	118 ± 2	294 ± 2
C=C/C=C\CC(=O)F	-101 ± 2	363 ± 2
C=C(O)CC1C=C1F	165 ± 2	368 ± 2
C=C1CC=CC(F)O1	-57 ± 2	417 ± 2

C[C@@H]1OC[C@@H]1Cl.S=C1CCO1
C[C@@H]1OCOCCC(=S)[C@@H]1Cl	-149 ± 3	285 ± 3

CNCC(C)S.NNSC(=O)S
CC(S)CN(C)C(=O)SNN.S	-49 ± 4	139 ± 4

C=CC(N)=C=C(CC)CO
C=C/C(N)=C/C(=C/O)CC	-73 ± 3	259 ± 3
C=C/C([NH3+])=[C-]/C(=C/C)CO	208 ± 3	261 ± 3
CC/C(CO)=C1/C(=N)C1C	49 ± 3	289 ± 3
CC/C(CO)=C1\C(=N)C1C	57 ± 3	292 ± 4
C#C.CCC(C#CN)CO	207 ± 3	332 ± 3

CBC(C)CCN
BC.C=CCCN	133 ± 2	118 ± 2
CB(C)CCCN	-54 ± 2	202 ± 2
C=CC(C)BC.N	51 ± 2	306 ± 2
C.CB/C=C/CN	53 ± 2	341 ± 9

C=C(OS)C(C)(SS)C(N)N
CC1(OS)S(=S)C1(C)C(N)N	29 ± 3	144 ± 9
C/C(OS)=C(/C)SS.N=CN	38 ± 3	189 ± 3
C=C(OS)C(C)(C=N)SS.N	64 ± 3	241 ± 3

C=CC1=NON1C.Cl/C=N/C1NN1
C[C@@H](C1=NON1C)[C@H](Cl)N=C1NN1	-96 ± 4	175 ± 4